Easiest reactions found, calculated (electronic energies, gas phase; products apart; closed-shell steps only; from a machine-learned potential, ±1.8 kJ/mol)

FC(F)C1C=CC=C1
1. FC(F)C1=CC=CC1; Ea = 127 kJ/mol, ΔE +1 kJ/mol  ([1,5] hydrogen shift)
2. F.FC=C1C=CC=C1; Ea = 265 kJ/mol, ΔE +66 kJ/mol  (loss of hydrogen fluoride)
3. F[C@@H]1[C@H]2C=C[C@@H](F)[C@@H]12; Ea = 338 kJ/mol, ΔE +85 kJ/mol


C=C=C(C)C1(C)CC1
1. C=C=C(C)C(C)C=C; Ea = 260 kJ/mol, ΔE -19 kJ/mol
2. C#C/C(C)=C(\C)CC; Ea = 318 kJ/mol, ΔE -34 kJ/mol


[SiH3]n1ccnn1
1. [SiH3]n1nccn1; Ea = 85 kJ/mol, ΔE -14 kJ/mol  ([1,5] shift of a group)
2. [SiH3]C1C=NN=N1; Ea = 173 kJ/mol, ΔE +135 kJ/mol  ([1,5] shift of a group)
3. [SiH2]=[N+]1C=C[N-]N1; Ea = 222 kJ/mol, ΔE +150 kJ/mol  ([1,3] hydrogen shift)
4. C1=NN2[SiH2]N2C1; Ea = 330 kJ/mol, ΔE +173 kJ/mol
5. [SiH2]=[N+]1[CH-]CN=N1; Ea = 361 kJ/mol, ΔE +255 kJ/mol  ([1,4] hydrogen shift)
6. C#CN[SiH3].N#N; Ea = 382 kJ/mol, ΔE -4 kJ/mol  (loss of nitrogen)